Lowest calculated barriers found (gas phase, electronic energies; reactants and products apart; from a machine-learned potential)

Start: C=C/C(O)=C\O.CSC(=S)S

| product | barrier (eV) | reaction energy (eV) | kind |
|---|---|---|---|
| C=CC(O)(CO)SC(=S)SC | 0.66 ± 0.03 | -0.79 ± 0.03 | addition |
| CSC(=S)SC(C)/C(O)=C\O | 0.78 ± 0.03 | -0.99 ± 0.03 | addition |
| C=C[C@@H](O)[C@@H](O)SC(=S)SC | 0.92 ± 0.03 | -0.94 ± 0.03 | addition |

Start: C=N[C@]1(F)[C@H](C)[C@@H]1N

| product | barrier (eV) | reaction energy (eV) | kind |
|---|---|---|---|
| C/N=C(\F)C(C)C=N | 1.91 ± 0.02 | -0.86 ± 0.02 |  |

Start: C=C(C1=COC1)C(CC)OC

| product | barrier (eV) | reaction energy (eV) | kind |
|---|---|---|---|
| C=C(C=O)C(=C)C(CC)OC | 1.19 ± 0.02 | -0.93 ± 0.02 | ring opening |
| CC[C@@H](OC)C1=C2CO[C@H]2C1 | 2.58 ± 0.02 | +1.58 ± 0.02 | ring closure (ring of 4) |

Start: CCC1=COO1.CSB1OC1C

| product | barrier (eV) | reaction energy (eV) | kind |
|---|---|---|---|
| CC[C@@]1(C=O)OB(SC)O[C@H]1C | 0.33 ± 0.09 | -7.10 ± 0.04 |  |
| CCC1=COC(C)[B-]2(SC)O[O+]12 | 1.48 ± 0.04 | -1.95 ± 0.04 |  |

Start: C/C(Br)=C/N=C1/CS1

| product | barrier (eV) | reaction energy (eV) | kind |
|---|---|---|---|
| C=S.[C-]#[N+]/C=C(/C)Br | 1.66 ± 0.02 | +1.21 ± 0.02 | retro-[2+1] cycloaddition |
| C=C1N=CC(C)(Br)S1 | 1.71 ± 0.09 | -1.07 ± 0.02 | [1,5] shift of a group |
| C/C(Br)=C/N=C=CS | 2.29 ± 0.02 | +0.34 ± 0.02 |  |
| C/C(Br)=C/N=C\C=S | 2.57 ± 0.02 | +0.01 ± 0.02 |  |

Start: CCSN(C)SCSN

| product | barrier (eV) | reaction energy (eV) | kind |
|---|---|---|---|
| CCS/S(CSN)=N\C | 2.10 ± 0.09 | +0.62 ± 0.03 | [1,2] shift of a group |
| C=NSCC.NSCS | 2.17 ± 0.09 | +0.35 ± 0.03 |  |
| CCSN(C)SC=S.N | 2.47 ± 0.03 | +0.18 ± 0.03 | loss of ammonia |